Lowest calculated barriers found (gas phase, electronic energies; reactants and products apart; closed-shell steps only; from a machine-learned potential)

C=C1OC1CO.O/C=N\CO
1. C=C1O[C@@H]1CO[C@H](O)NCO; activation energy 31.7 ± 0.8 kcal/mol; ΔE = -11.9 ± 0.8 kcal/mol

C=C1OCC(C)C(=C(C)C)O1
1. C#COCC(C)C(=O)C(C)C; activation energy 83.8 ± 0.4 kcal/mol; ΔE = 26.0 ± 0.4 kcal/mol
2. C#COC(=C(C)C)C(C)CO; activation energy 88.6 ± 0.4 kcal/mol; ΔE = 39.6 ± 0.5 kcal/mol
3. C=CC(OC(=C)OC)=C(C)C; activation energy 130.4 ± 0.5 kcal/mol; ΔE = 17.5 ± 0.4 kcal/mol

SC1=C[C@@H]2CC[C@H]1C2
1. C=C.SC1=CCC=C1; activation energy 48.5 ± 0.6 kcal/mol; ΔE = 31.2 ± 0.6 kcal/mol
2. S=C1C[C@@H]2CC[C@H]1C2; activation energy 48.8 ± 0.6 kcal/mol; ΔE = -7.9 ± 0.6 kcal/mol
3. C1C[C@H]2C[C@@H]1[C@H]1S[C@@H]21; activation energy 49.4 ± 2.1 kcal/mol; ΔE = 0.9 ± 0.6 kcal/mol
4. S=C=CC1CCCC1; activation energy 66.0 ± 0.6 kcal/mol; ΔE = 12.0 ± 0.6 kcal/mol
5. C=C[C@H]1CC=C[C@@H]1S; activation energy 77.2 ± 0.6 kcal/mol; ΔE = 11.3 ± 0.6 kcal/mol